Substituent effects on [R]CN=C=S ([1,3] hydrogen shift), computed (electronic energies, gas phase; closed-shell steps only; lowest routes found)

R = hydroxymethyl: OCCN=C=S → OC/C=N/C=S

barrier, reaction energy (kcal/mol)
R = dimethylamino, 59.6 ± 0.5, 5.0 ± 0.5
R = amino, 61.7 ± 0.3, 4.0 ± 0.4
R = hydroxy, 63.4 ± 0.4, 6.9 ± 0.3
R = methoxy, 63.6 ± 0.4, 7.2 ± 0.4
R = methylthio, 72.0 ± 0.4, 12.9 ± 0.4
R = 4-cyanophenyl, 73.0 ± 0.8, 15.6 ± 0.9
R = fluoro, 74.5 ± 0.3, 12.7 ± 0.3
R = trifluoromethoxy, 74.7 ± 0.6, 12.9 ± 0.6
R = chloro, 77.4 ± 0.4, 15.7 ± 0.3
R = tert-butyl, 77.7 ± 0.6, 21.2 ± 0.6
R = ethyl, 78.0 ± 0.4, 16.9 ± 0.4
R = methyl, 78.4 ± 0.3, 20.1 ± 0.4
R = bromo, 78.7 ± 0.3, 17.4 ± 0.4
R = carbamoyl, 81.0 ± 0.5, 20.0 ± 0.5
R = chloromethyl, 81.1 ± 0.4, 21.9 ± 0.4
R = fluoromethyl, 81.2 ± 0.4, 19.4 ± 0.4
R = 4-methoxyphenyl, 81.7 ± 0.8, 13.6 ± 0.9
R = hydroxymethyl, 81.7 ± 0.5, 20.2 ± 0.4
R = trimethylsilyl, 82.2 ± 0.6, 25.0 ± 0.6
R = cyano, 83.2 ± 0.4, 18.3 ± 0.4
R = H, 86.3 ± 0.3, 21.2 ± 0.3
R = difluoromethyl, 86.5 ± 0.5, 22.4 ± 0.5
R = trifluoromethyl, 89.2 ± 0.6, 22.5 ± 0.6